[1,4] shift of a group, calculated barrier and reaction energy (electronic energies, gas phase; from a machine-learned potential)

(barrier, reaction energy; kcal/mol)
- CO/C(N=O)=C1\OP1O → COC1=C([O-])P(O)[N+]1=O: 13 ± 1, -25 ± 1
- CSC1NCC(=C=O)S1 → CS/C([O-])=C1/C[NH+]=CS1: 40 ± 1, 6 ± 1
- CC(C)(C)[O+]1C[C@H]1[C@@H]1CN1 → CC(C)(C)OC1C[NH+]2CC12: 22 ± 1, -23 ± 1
- CP(C)NC(C(=O)O)[N+](=O)[O-] → CP(C)(=O)NC(N=O)C(=O)O: 43 ± 2, -44 ± 1